Easiest reactions found, calculated (gas phase, no zero-point energy; products apart)

{
  "reactant": "N=NC1CC1=S",
  "reactions_kcal_mol": [
    {
      "product": "N#N.SC1=CC1",
      "barrier": 15.6,
      "reaction_energy": -38.1,
      "error": 0.5,
      "type": "loss of nitrogen"
    },
    {
      "product": "S=C1CC=NN1",
      "barrier": 25.2,
      "reaction_energy": -56.4,
      "error": 0.4,
      "type": "[1,3] shift of a group"
    },
    {
      "product": "C=C([S-])C=[N+]=N",
      "barrier": 26.7,
      "reaction_energy": 17.2,
      "error": 2.0,
      "type": "ring opening"
    },
    {
      "product": "C=C1C=NNS1",
      "barrier": 26.8,
      "reaction_energy": -34.5,
      "error": 0.5,
      "type": "[3,3] sigmatropic shift"
    },
    {
      "product": "N/N=C\\C=C=S",
      "barrier": 28.2,
      "reaction_energy": -23.4,
      "error": 0.4
    },
    {
      "product": "N=N[C]CC=S",
      "barrier": 56.5,
      "reaction_energy": 1.2,
      "error": 0.5
    },
    {
      "product": "N/N=C1/CC1=S",
      "barrier": 58.7,
      "reaction_energy": 3.0,
      "error": 0.4,
      "type": "[1,3] hydrogen shift"
    }
  ]
}